Lowest calculated barriers found (gas phase, electronic energies; reactants and products apart; closed-shell steps only; machine-learned potential)

C=C=C(N)C(C)(C=C)OC
  C=C/C(C)=C(\N)C=C.C=O   energy change -8.1 ± 0.7 kcal/mol   barrier 45.0 ± 0.7 kcal/mol  (loss of formaldehyde)
  C=C=C(N)/C(C)=C\C.C=O   energy change 9.3 ± 0.7 kcal/mol   barrier 47.9 ± 0.7 kcal/mol  (loss of formaldehyde)
  C=C=C(N)/C(C)=C/C.C=O   energy change 9.2 ± 0.7 kcal/mol   barrier 48.1 ± 0.7 kcal/mol  (loss of formaldehyde)
  C/C=C(\C)OC.C=C=C=N   energy change 26.2 ± 0.7 kcal/mol   barrier 56.6 ± 0.7 kcal/mol
  C=C1C(=N)[C@](C)(OC)[C@@H]1C   energy change -15.8 ± 0.7 kcal/mol   barrier 58.3 ± 0.7 kcal/mol
  C=C=C(C)C(N)=C=C.CO   energy change 24.9 ± 0.7 kcal/mol   barrier 73.7 ± 0.7 kcal/mol  (loss of methanol)
CC(O)(CF)SN
  CC(=O)CF.NS   energy change 16.8 ± 0.5 kcal/mol   barrier 54.8 ± 0.5 kcal/mol
  C=C(O)CF.NS   energy change 27.8 ± 0.5 kcal/mol   barrier 61.9 ± 0.5 kcal/mol
  CC(O)(F)CSN   energy change -8.8 ± 0.5 kcal/mol   barrier 62.9 ± 0.5 kcal/mol
  CC(F)(CO)SN   energy change 1.7 ± 0.5 kcal/mol   barrier 76.5 ± 0.5 kcal/mol
  CC(=O)SN.CF   energy change 7.0 ± 0.5 kcal/mol   barrier 90.9 ± 0.5 kcal/mol  (loss of fluoromethane)
  C.NSC(=O)CF   energy change 6.3 ± 0.5 kcal/mol   barrier 91.1 ± 0.5 kcal/mol  (loss of methane)
CN(C)C[Si](C)(C)Cl.CS
  CN(C)C.CS[Si](C)(C)Cl   energy change -18.5 ± 0.7 kcal/mol   barrier 58.5 ± 0.7 kcal/mol
  CC.CN(C)C[Si](C)(S)Cl   energy change -18.5 ± 0.7 kcal/mol   barrier 108.2 ± 0.7 kcal/mol
C1=CCC=C1.C[Si](C)(C)Cl
  C[Si](C)(Cl)CC1C=CCC1   energy change -15.9 ± 0.7 kcal/mol   barrier 56.6 ± 0.7 kcal/mol  (addition)
  C[C@H]1C=C[C@@H]([Si](C)(C)Cl)C1   energy change -16.9 ± 0.7 kcal/mol   barrier 74.0 ± 0.7 kcal/mol
  C[Si](C)(Cl)CC1CC=CC1   energy change -15.8 ± 0.7 kcal/mol   barrier 87.8 ± 0.8 kcal/mol  (addition)
  C.C[Si](C)(Cl)C1=CCC=C1   energy change -3.1 ± 0.7 kcal/mol   barrier 88.4 ± 0.7 kcal/mol
CCN(C=N)C(C)(Cl)C=S
  CC/N=C/NS/C=C(\C)Cl   energy change 5.2 ± 0.7 kcal/mol   barrier 33.8 ± 0.7 kcal/mol  ([3,3] sigmatropic shift)
  C=C(C([S-])Cl)N(C=[NH2+])CC   energy change 9.8 ± 0.7 kcal/mol   barrier 39.1 ± 0.7 kcal/mol
  CC/N=C\NS/C=C(/C)Cl   energy change 10.3 ± 0.7 kcal/mol   barrier 48.3 ± 0.7 kcal/mol  ([3,3] sigmatropic shift)
  C/C(Cl)=C\S.C/C=N/C=N   energy change 16.9 ± 0.7 kcal/mol   barrier 52.1 ± 0.8 kcal/mol
  C=C.CC(Cl)(C=S)/N=C/N   energy change 17.4 ± 0.7 kcal/mol   barrier 55.4 ± 0.7 kcal/mol  (loss of ethylene)
  C[C@]1(Cl)[C@@H](S)CCN1C=N   energy change -24.1 ± 0.7 kcal/mol   barrier 58.4 ± 0.7 kcal/mol
  CC(Cl)=C=S.CC/N=C\N   energy change 24.1 ± 0.7 kcal/mol   barrier 76.8 ± 0.7 kcal/mol
CN(S)OP.N#C/C=C\OO
  CN(OP)SC(=N)/C=C\OO   energy change -11.3 ± 0.8 kcal/mol   barrier 52.0 ± 0.8 kcal/mol  (addition)
O=C1CC1CCS
  C=C(O)/C=C/CS   energy change -17.3 ± 0.5 kcal/mol   barrier 44.6 ± 0.5 kcal/mol
  O=C1CCCCS1   energy change -47.1 ± 0.5 kcal/mol   barrier 44.8 ± 0.5 kcal/mol
  CC1CCSC1=O   energy change -52.0 ± 0.5 kcal/mol   barrier 44.8 ± 0.6 kcal/mol
  C=C(O)/C=C\CS   energy change -15.0 ± 0.5 kcal/mol   barrier 46.4 ± 0.6 kcal/mol
  CC(=O)C1CCS1   energy change -27.9 ± 0.5 kcal/mol   barrier 47.3 ± 2.1 kcal/mol
  C=CC1CC1=O.S   energy change 21.3 ± 0.5 kcal/mol   barrier 75.7 ± 0.5 kcal/mol  (loss of hydrogen sulfide)
  C=CS.O=C1CC1   energy change 25.4 ± 0.5 kcal/mol   barrier 84.8 ± 0.6 kcal/mol
C=CC(=C)OC.C[Si](C)(C)Cl
  CO/C(C)=C/CC[Si](C)(C)Cl   energy change -18.6 ± 0.8 kcal/mol   barrier 56.6 ± 2.1 kcal/mol  (addition)
  C=CC(C)(C[Si](C)(C)Cl)OC   energy change -13.3 ± 0.8 kcal/mol   barrier 58.5 ± 2.1 kcal/mol  (addition)